Calculated reaction path (gas phase, electronic energies; machine-learned potential, ±0.6 kcal/mol)

C[C@H](O)[C@H](BN)ON → CC(O)C=O.NBN

Reactant (Å):
C 1.752 1.075 0.714
C 0.791 -0.094 0.782
O 1.516 -1.191 1.322
C 0.232 -0.461 -0.589
B -0.892 0.478 -1.217
N -1.224 1.723 -0.696
O -0.294 -1.806 -0.534
N -1.639 -1.724 -0.031
H 2.136 1.298 1.707
H 1.281 1.970 0.311
H 2.593 0.813 0.073
H -0.044 0.145 1.455
H 1.096 -1.983 0.968
H 1.080 -0.551 -1.278
H -1.438 0.120 -2.214
H -0.839 2.098 0.151
H -1.928 2.306 -1.110
H -1.616 -2.199 0.867
H -2.163 -2.327 -0.656

Transition state (Å), 34.9 kcal/mol above it:
C 1.797 1.075 0.396
C 1.061 -0.208 0.741
O 1.947 -1.160 1.328
C 0.351 -0.747 -0.484
B -1.220 0.010 -0.861
N -1.650 1.283 -0.330
O -0.267 -1.929 -0.331
N -1.956 -1.194 -0.147
H 2.316 1.456 1.272
H 1.106 1.832 0.028
H 2.538 0.880 -0.383
H 0.330 -0.010 1.531
H 2.476 -1.540 0.623
H 0.935 -0.690 -1.407
H -1.314 -0.114 -2.046
H -1.659 1.486 0.655
H -1.648 2.117 -0.890
H -1.929 -1.277 0.860
H -2.815 -1.582 -0.526

Product (Å), at -59.4 kcal/mol:
C 2.147 0.725 0.227
C 1.280 -0.470 0.593
O 1.926 -1.295 1.526
C 0.923 -1.258 -0.641
B -2.094 0.540 -0.745
N -1.799 1.744 -0.071
O 1.164 -2.439 -0.734
N -2.365 -0.663 -0.062
H 2.401 1.272 1.132
H 1.614 1.394 -0.448
H 3.070 0.394 -0.247
H 0.333 -0.103 1.006
H 1.933 -2.181 1.141
H 0.441 -0.702 -1.459
H -2.069 0.531 -1.938
H -1.838 1.857 0.926
H -1.650 2.601 -0.567
H -2.435 -0.745 0.935
H -2.580 -1.511 -0.549

Changing bonds at start, saddle and product (Å; atoms numbered as listed): C4–B5 1.59, 1.78, 3.51; O7–N8 1.44, 1.85, 4.01; B5–N8 2.61, 1.58, 1.41


[BH3-][N+](C)(C)CN → C=N.[BH3-][NH+](C)C

Reactant (Å):
C -1.269 -0.068 0.245
N -1.776 -1.385 0.021
N 0.187 0.182 -0.035
C 0.494 -0.092 -1.448
C 1.029 -0.667 0.824
H -1.412 0.208 1.286
H -1.806 0.644 -0.376
H -1.743 -1.681 -0.941
H -1.364 -2.088 0.613
H 1.524 0.197 -1.633
H 0.362 -1.150 -1.677
H -0.160 0.515 -2.070
H 0.853 -1.723 0.621
H 2.068 -0.424 0.624
H 0.807 -0.436 1.863
B 0.497 1.748 0.291
H -0.204 2.383 -0.464
H 1.679 1.889 0.074
H 0.206 1.902 1.455

Transition state (Å), 65.3 kcal/mol above it:
C -1.914 0.184 0.872
N -2.164 -0.997 0.441
N 0.489 -0.004 -0.242
C 0.688 -0.286 -1.649
C 1.465 -0.738 0.536
H -2.191 0.417 1.892
H -1.482 0.944 0.224
H -1.780 -1.254 -0.460
H -2.561 -1.715 1.025
H 1.683 0.033 -2.000
H 0.599 -1.360 -1.861
H -0.049 0.255 -2.245
H 1.370 -1.821 0.383
H 2.497 -0.459 0.273
H 1.331 -0.521 1.596
B 0.522 1.522 0.058
H -0.407 2.047 -0.573
H 1.583 2.035 -0.261
H 0.294 1.673 1.262

Product (Å), at 11.4 kcal/mol:
C -2.337 0.637 1.452
N -2.054 -0.540 1.058
N 0.527 -0.223 -0.400
C 0.431 -0.576 -1.823
C 1.594 -0.988 0.258
H -3.240 0.878 2.011
H -1.647 1.441 1.220
H -0.361 -0.475 0.049
H -2.773 -1.204 1.333
H 1.356 -0.283 -2.313
H 0.273 -1.648 -1.943
H -0.391 -0.024 -2.265
H 1.447 -2.058 0.114
H 2.547 -0.685 -0.169
H 1.592 -0.750 1.317
B 0.722 1.365 -0.191
H -0.221 1.897 -0.739
H 1.783 1.642 -0.706
H 0.724 1.548 1.008

Bond lengths, start to saddle to product (Å; atoms in order): C1–N3 1.50, 2.66, 3.52; N2–H8 1.01, 1.01, 1.97; N3–H8 2.83, 2.60, 1.03


C/N=C1/CC(F)CNO1 → C/N=C1/CC(F)C[NH+]1[O-] ([1,2] shift of a group)

Reactant (Å):
C -1.932 1.724 -1.499
N -0.820 1.796 -0.566
C -0.181 0.741 -0.304
C 1.036 0.750 0.579
C 1.258 -0.536 1.349
F 0.446 -0.549 2.472
C 0.919 -1.733 0.490
N -0.439 -1.551 0.003
O -0.431 -0.449 -0.952
H -2.642 2.509 -1.250
H -2.433 0.757 -1.486
H -1.571 1.909 -2.510
H 1.898 0.896 -0.077
H 0.983 1.598 1.255
H 2.288 -0.596 1.702
H 0.930 -2.642 1.090
H 1.652 -1.817 -0.319
H -0.688 -2.320 -0.608

Transition state (Å), 40.9 kcal/mol above it:
C -2.201 1.129 -1.202
N -1.077 1.491 -0.372
C -0.101 0.704 -0.279
C 1.145 0.911 0.538
C 1.454 -0.389 1.258
F 0.753 -0.405 2.462
C 0.909 -1.530 0.404
N -0.136 -0.915 -0.399
O 0.409 -0.284 -1.565
H -3.020 1.819 -1.018
H -2.570 0.117 -0.992
H -1.938 1.173 -2.261
H 1.963 1.184 -0.124
H 0.975 1.705 1.260
H 2.506 -0.513 1.502
H 0.493 -2.306 1.041
H 1.661 -1.942 -0.268
H -0.957 -1.462 -0.619

Product (Å), at 22.1 kcal/mol:
C -2.235 0.990 -1.114
N -1.110 1.450 -0.317
C -0.140 0.685 -0.110
C 1.137 0.971 0.612
C 1.458 -0.351 1.279
F 0.753 -0.427 2.479
C 0.916 -1.419 0.336
N -0.012 -0.712 -0.608
O 0.507 -0.630 -1.880
H -3.084 1.639 -0.927
H -2.539 -0.038 -0.897
H -1.963 1.045 -2.167
H 1.902 1.204 -0.129
H 1.039 1.787 1.318
H 2.508 -0.490 1.515
H 0.379 -2.179 0.900
H 1.673 -1.861 -0.301
H -0.922 -1.174 -0.623

Changing bonds at start, saddle and product (Å; atoms numbered as listed): C3–O9 1.38, 1.70, 2.30; C3–N8 2.33, 1.62, 1.49